Loss of methanethiol: 6 computed examples (gas phase, electronic energies; products apart; closed-shell steps only; machine-learned potential, ±0.5 kcal/mol)

reaction energy in kcal/mol
- CCC([SiH3])CN(CCF)SC → CCC([SiH3])C/N=C/CF.CS: 8.3
- CCCC(O)SC → CCCC=O.CS: 14.5
- CS/C(C)=C\C[SiH3] → C=C=CC[SiH3].CS: 38.5
- CSC(N)(O)F → CS.N=C(O)F: 14.4
- CSC(C)(N)/C=C\Cl → CC(=N)/C=C\Cl.CS: 14.4
- CSC(N)(O)F → CS.NC(=O)F: -3.9